Calculated relative energies of isomers, kcal/mol (gas phase, electronic energies; best shapes found; ±0.6 kcal/mol)

isomer,energy
CC1CC(S)=C(Br)C1=O,0.0
CC1CC(=S)C(Br)=C1O,3.8
C[C@H]1CC(=S)[C@@H](Br)C1=O,8.7
CC1=C(O)C(Br)=C(S)C1,14.0
CC1C=C(S)C(Br)=C1O,15.7
CC(C)C(=O)C(Br)=C=S,28.1
CC(=C=O)C/C(S)=C/Br,32.7
CC/C=C(/S)C(Br)=C=O,36.7

isomer,energy
N[C@H]1C[C@@H](O)CC1=O,0.0
CC(=O)C(N)CC=O,7.2
N[C@H]1C[C@@H](O)C=C1O,9.0
CC(N)C(=O)CC=O,9.2
NC1=C(O)CC(O)C1,9.3
C=C(O)C(N)CC=O,15.9
N[C@H]1C[C@@H]2C[C@@]1(O)O2,22.8

isomer,energy
C=CC(=C)C(F)(Br)N=O,0.0
O=NC(F)(Br)C1=CCC1,6.9
ON1[C@]2(C=CC2)[C@@]1(F)Br,17.6

isomer,energy
C/C=C(F)\N=C(/C)Cl,0.0
C=CC(N)(F)C(=C)Cl,3.9
C=C(Cl)N/C(F)=C\C,9.6
C=C[C@]1(F)N[C@@]1(C)Cl,16.5
C=C[C-](F)/[NH+]=C(/C)Cl,40.8